Calculated start, saddle point and product (gas phase, no zero-point energy; ±3 kJ/mol)

CC(N)(F)C(C)(C)CO → CC(=N)C(C)(C)CO.F (loss of hydrogen fluoride)

Start (Å)
C -0.5 1.8 -1.3
C -0.7 0.3 -0.8
N -0.4 -0.5 -1.9
F -2.1 0.2 -0.5
C 0.1 -0.1 0.5
C -0.3 0.9 1.6
C 1.6 -0.1 0.2
C -0.4 -1.4 1.0
O -0.0 -2.5 0.1
H -1.1 1.9 -2.2
H -1.0 2.4 -0.5
H 0.5 2.0 -1.4
H -0.5 -1.5 -1.6
H -0.9 -0.3 -2.7
H -1.3 1.0 1.8
H 0.2 0.6 2.5
H 0.1 1.9 1.4
H 1.9 -0.7 -0.6
H 1.9 0.9 -0.0
H 2.1 -0.4 1.1
H 0.1 -1.6 2.0
H -1.4 -1.5 1.1
H 0.9 -2.6 0.1

Saddle point (Å), 170 kJ/mol above the start
C -0.6 1.8 -1.2
C -0.4 0.3 -0.9
N -0.7 -0.6 -1.7
F -2.8 0.4 -1.0
C 0.3 -0.1 0.4
C -0.1 0.9 1.5
C 1.8 -0.1 0.3
C -0.3 -1.4 0.9
O 0.1 -2.5 0.0
H -1.0 1.9 -2.2
H -1.2 2.3 -0.5
H 0.4 2.2 -1.2
H -0.6 -1.5 -1.5
H -1.6 -0.3 -2.2
H -1.2 1.0 1.6
H 0.3 0.6 2.5
H 0.3 1.9 1.3
H 2.1 -0.8 -0.5
H 2.1 0.9 -0.0
H 2.2 -0.4 1.2
H 0.1 -1.6 1.9
H -1.4 -1.4 0.9
H 1.0 -2.7 0.2

Product (Å), 13 kJ/mol from the start
C -0.6 1.8 -1.0
C -0.5 0.3 -0.7
N -1.1 -0.5 -1.5
F -2.3 0.3 -3.6
C 0.2 -0.1 0.6
C -0.1 0.9 1.7
C 1.7 -0.0 0.3
C -0.1 -1.5 1.1
O 0.2 -2.6 0.2
H -1.0 1.9 -2.0
H -1.3 2.3 -0.3
H 0.4 2.2 -1.0
H -1.0 -1.5 -1.2
H -1.9 -0.0 -2.8
H -1.1 0.9 2.0
H 0.5 0.6 2.6
H 0.2 1.9 1.5
H 2.0 -0.7 -0.6
H 2.0 1.0 -0.0
H 2.3 -0.3 1.1
H 0.4 -1.7 2.0
H -1.2 -1.5 1.2
H 1.1 -2.7 0.1

Changing bonds at start, saddle and product (Å; atoms numbered as listed): C2–F4 1.43, 2.37, 3.41; N3–H14 1.01, 1.03, 1.65; F4–H14 2.56, 1.81, 0.96


CCCC(F)(C=S)C(N)=O → CCC/C(F)=C/S.N=C=O (loss of isocyanic acid)

Start (Å)
C 2.1 -0.3 -1.3
C 1.7 0.1 0.1
C 0.5 1.0 0.2
C -0.9 0.3 0.0
F -1.0 -0.3 -1.2
C -2.0 1.3 0.1
S -3.0 1.8 -1.0
C -1.1 -0.7 1.1
N -1.4 -2.0 0.7
O -1.0 -0.4 2.3
H 3.0 -0.9 -1.3
H 1.3 -0.8 -1.9
H 2.3 0.6 -1.9
H 2.5 0.6 0.6
H 1.5 -0.8 0.7
H 0.4 1.5 1.2
H 0.5 1.8 -0.6
H -2.1 1.8 1.1
H -1.5 -2.1 -0.3
H -1.6 -2.7 1.3

Saddle point (Å), 199 kJ/mol above the start
C 2.4 -0.3 -1.1
C 1.8 0.1 0.3
C 0.6 1.1 0.2
C -0.7 0.6 -0.4
F -0.5 -0.2 -1.4
C -1.9 1.1 -0.1
S -3.3 0.6 -0.9
C -1.3 -1.0 1.2
N -2.2 -1.6 0.5
O -0.6 -0.9 2.1
H 3.3 -0.9 -0.9
H 1.8 -0.8 -1.7
H 2.7 0.6 -1.6
H 2.6 0.5 0.9
H 1.5 -0.8 0.8
H 0.4 1.5 1.2
H 1.0 1.9 -0.4
H -1.9 1.8 0.7
H -2.8 -0.9 -0.2
H -2.6 -2.4 0.9

Product (Å), 42 kJ/mol from the start
C 2.1 -0.7 -0.5
C 1.6 0.5 0.5
C 0.7 1.5 -0.2
C -0.6 0.9 -0.7
F -0.5 0.2 -1.8
C -1.8 1.0 -0.1
S -3.3 0.3 -0.7
C -1.1 -1.9 1.7
N -1.5 -2.4 0.7
O -0.6 -1.5 2.7
H 2.8 -1.3 0.1
H 1.3 -1.3 -0.8
H 2.6 -0.3 -1.3
H 2.5 1.0 0.8
H 1.1 0.1 1.3
H 0.4 2.3 0.5
H 1.2 1.9 -1.1
H -1.9 1.5 0.8
H -2.9 0.1 -2.0
H -2.1 -1.9 0.1

Changing bonds at start, saddle and product (Å; atoms numbered as listed): C4–C8 1.54, 2.37, 3.69; N9–H19 1.00, 1.20, 3.90; S7–H19 4.27, 1.71, 1.34